Calculated reactions (electronic energies, gas phase; relative to separate molecules; closed-shell steps only; from a machine-learned potential, ±0.6 kcal/mol)

From CCC1(/C=C(\S)OC)OCO1
1. CC/C(=C\C(=S)OC)OCO; barrier 25 kcal/mol


From C1N=NC2=NC12.O=COC(=O)F
1. O=C(F)O[C@@H](O)N1N=C[C@@H]2N=C21; barrier 41 kcal/mol  (addition)


From C/C(C=C=N)=N\O
1. C/C(=C/C#N)NO; barrier 31 kcal/mol  ([1,5] hydrogen shift)
2. C/C(C=C=N)=[NH+]\[O-]; barrier 55 kcal/mol  ([1,2] hydrogen shift)
3. C/C(=N\O)C1C=N1; barrier 61 kcal/mol
4. CC(C=C=N)N=O; barrier 82 kcal/mol  ([1,3] hydrogen shift)
5. C#CN.C=C=NO; barrier 83 kcal/mol


From O=CN(CO)CC(F)F
1. C=O.O/C=N/CC(F)F; barrier 31 kcal/mol  (loss of formaldehyde)
2. C=O.O=CNCC(F)F; barrier 59 kcal/mol  (loss of formaldehyde)
3. C=NCC(F)F.O=CO; barrier 67 kcal/mol  (loss of formic acid)
4. OC1OCN1CC(F)F; barrier 69 kcal/mol
5. F.O=CN(/C=C/F)CO; barrier 69 kcal/mol  (loss of hydrogen fluoride)
6. C=C(F)F.O/C=N/CO; barrier 83 kcal/mol
7. OCNCC(F)F.[C-]#[O+]; barrier 84 kcal/mol  (loss of carbon monoxide)
8. C=C(F)F.O/C=N\CO; barrier 91 kcal/mol
9. C=O.OC/N=C\C(F)F; barrier 99 kcal/mol  (loss of formaldehyde)


From CN(C=O)CC(F)(F)F
1. CO/C=N/CC(F)(F)F; barrier 72 kcal/mol  ([1,3] shift of a group)
2. C/N=C/OCC(F)(F)F; barrier 73 kcal/mol  ([1,3] shift of a group)
3. CN(C=O)C=C(F)F.F; barrier 77 kcal/mol  (loss of hydrogen fluoride)
4. CN1[C@@H](O)[C@@H]1C(F)(F)F; barrier 77 kcal/mol
5. CNCC(F)(F)F.[C-]#[O+]; barrier 84 kcal/mol  (loss of carbon monoxide)
6. CN1CC(F)(F)OC1F; barrier 87 kcal/mol
7. C=NCC(F)(F)F.C=O; barrier 91 kcal/mol  (loss of formaldehyde)
8. CN(C=O)C(F)(F)CF; barrier 99 kcal/mol
9. CN(C=O)C(F)C(F)F; barrier 109 kcal/mol


From C=CC1=CC(N)C1
1. C=CC(=C)/C=C/N; barrier 25 kcal/mol  (ring opening)
2. C=CC(=C)/C=C\N; barrier 40 kcal/mol  (ring opening)
3. N[C@@H]1CC2=CC[C@@H]21; barrier 60 kcal/mol  (ring closure (ring of 4))
4. C=CC1=CC([NH3+])[CH-]1; barrier 72 kcal/mol  ([1,3] hydrogen shift)
5. C/C=C1\C=C(N)C1; barrier 79 kcal/mol  ([1,5] hydrogen shift)
6. C/C=C1/[C@@H]2[C@H](N)[C@H]12; barrier 81 kcal/mol


From C=C1N=CN=N1.O=C1C=NC1Cl
1. [O-]C1=CN(CC2=NC=[N+]=N2)C1Cl; barrier 6 kcal/mol  (addition)
2. O=C1[C@@H](Cl)N2[C@H]3N=NC(=N3)C[C@H]12; barrier 22 kcal/mol  ([4+2] cycloaddition)
3. O=C1[C@@H](Cl)N2[C@H]3N=NC(=N3)C[C@@H]12; barrier 40 kcal/mol  ([4+2] cycloaddition)
4. Cl[C@@H]1N=C[C@@]12CC1=N[C@@H](N=N1)O2; barrier 44 kcal/mol  ([4+2] cycloaddition)
5. Cl[C@@H]1C2=CN1[C@@]1(CO2)N=CN=N1; barrier 70 kcal/mol  ([4+2] cycloaddition)


From CC(=O)CCN(C=O)CCCO
1. C=CC(C)=O.O/C=N/CCCO; barrier 51 kcal/mol
2. C/C(O)=C/CN(C=O)CCCO; barrier 66 kcal/mol
3. C=CCO.CC(=O)CC/N=C/O; barrier 69 kcal/mol
4. C=CCN(C=O)CCC(C)=O.O; barrier 74 kcal/mol  (loss of water)
5. C=O.CCN(C=O)CCC(C)=O; barrier 98 kcal/mol  (loss of formaldehyde)